Isomers, calculated energies in kJ/mol (gas phase, no zero-point energy; best shapes found; ±2 kJ/mol)

isomer,energy
CC(=O)/C=C/N(C)C,0
CN1CC=CC1(C)O,4
CC(=O)/C=C\N(C)C,22
CN[C@H]1C[C@H]1C(C)=O,42
C=C(O)/C=C/N(C)C,58
C=C(O)/C=C/CNC,66
C/C(O)=C/C1CN1C,104
C=[N+](C)[CH-]/C=C(/C)O,168